Easiest reactions found, calculated (gas phase, no zero-point energy)

reaction, reaction energy, barrier (kcal/mol)
C=C(F)C(C)(N)SS>>CC1(N)S(=S)C1(C)F,6 ± 1,24 ± 1
C=C(F)C(C)(N)SS>>C[C@]1(N)C[C@]1(F)SS,10 ± 1,50 ± 1
C=C(F)C(C)(N)SS>>CC1(N)C(F)CS1=S,2 ± 1,62 ± 2
C=C(F)C(C)(N)SS>>C[C@]1(F)N[C@@]1(C)SS,8 ± 1,81 ± 1